Easiest reactions found, calculated (gas phase, electronic energies; products apart, ions in contact; closed-shell steps only)

product, reaction energy, barrier (kJ/mol)

From O=NC1=C(OS)CC(Br)O1
O/N=C1/OC(Br)C/C1=[O+]/[S-]	13 ± 3	34 ± 3  ([1,6] hydrogen shift)
O=NC1=[O+]C(Br)CC1=O.[SH-]	40 ± 9	103 ± 9  (dissociation)
O=C1CC(Br)O/C1=N/OS	-110 ± 3	105 ± 3  ([1,5] shift of a group)
O=N[C@@H]1O[C@H](Br)C/C1=[O+]/[S-]	81 ± 3	148 ± 3  ([1,4] hydrogen shift)
Br.O=Nc1occc1OS	10 ± 3	166 ± 3  (loss of hydrogen bromide)
SO[C@@]12C[C@H](Br)OC1=NO2	37 ± 3	187 ± 3  (ring closure (ring of 4))

From C[BH-](C)/[O+]=C\CO
CB(C)OCCO	-200 ± 2	61 ± 2  ([1,3] hydrogen shift)

From CC/C=C(/NC)SC
CCC/C(=N/C)SC	-27 ± 2	245 ± 2  ([1,3] hydrogen shift)
CC/C=C(/[N-]C)[SH+]C	242 ± 2	256 ± 2  ([1,3] hydrogen shift)
CCC=C=NC.CS	117 ± 2	263 ± 2  (loss of methanethiol)
C.C/C=C/C(=S)NC	-12 ± 2	271 ± 9  (loss of methane)

From C[C@@H]1CO[C@@H]2CNC[C@H]1O2
C[C@H](CO)[C@H]1CNC=CO1	25 ± 3	292 ± 3
C[C@@H]1CO/C=C\NC[C@H]1O	44 ± 3	330 ± 3
C[C@H]1/C=C\NC[C@H](O)OC1	34 ± 3	337 ± 3
CC(C)[C@H]1CN[C@H]2O[C@H]2O1	48 ± 3	340 ± 3
C=CC(C)COC=O.C=N	82 ± 3	366 ± 9
C=C(C)[C@H]1CNC[C@@H](O)O1	14 ± 3	368 ± 3
C=CCOC1CNCCO1	70 ± 3	550 ± 9

From C=C(C)OC=C=NCF
C#CN(CF)CC(C)=O	-29 ± 3	197 ± 3  ([3,3] sigmatropic shift)
C=C=C.O=C/C=N/CF	40 ± 3	257 ± 3
C#CC.OC=C=NCF	137 ± 3	334 ± 3
CC1CC(/N=C\F)=CO1	-156 ± 3	335 ± 9

From C=C(OC)C(N)O
C=C(C=O)OC.N	45 ± 2	171 ± 2  (loss of ammonia)
CO[C@@]1(C)O[C@@H]1N	34 ± 2	246 ± 2
C=C(C=N)OC.O	56 ± 2	247 ± 2  (loss of water)
CO[C@@]1(C)O[C@H]1N	27 ± 2	251 ± 2
CO[C@@]1(C)N[C@@H]1O	57 ± 2	279 ± 2

From CCC(Cl)C(=N)O
CCC(Cl)C(N)=O	-53 ± 2	145 ± 2  ([1,3] hydrogen shift)
C/C=C/C(=N)O.Cl	62 ± 2	258 ± 2  (loss of hydrogen chloride)
C/C=C\C(=N)O.Cl	74 ± 2	258 ± 2  (loss of hydrogen chloride)
C=C.N/C(O)=C\Cl	165 ± 2	287 ± 2  (loss of ethylene)
CC(CCl)C(=N)O	-1 ± 2	319 ± 2
CCC(O)C(=N)Cl	35 ± 2	333 ± 2
CCCCl.N=C=O	18 ± 2	363 ± 2  (loss of isocyanic acid)
CCC(Cl)=C=N.O	163 ± 2	368 ± 2  (loss of water)

From C[C@@H]1[C@H](C)C(=O)C(=S)[C@H]1C
C=C[C@@H](C)[C@H](C)C(S)=C=O	103 ± 3	229 ± 3
C=C[C@H](C)[C@H](C)C(=O)C=S	95 ± 3	276 ± 9
C=CC(C)C(=S)/C(O)=C/C	82 ± 3	286 ± 3
C=C[C@H](C)[C@H](C)C(O)=C=S	168 ± 3	322 ± 3

From C=C[C@@H](O)[C@](CC)(CO)OC
C=C[C@@H](O)[C@@H](CC)OC.C=O	92 ± 2	433 ± 2  (loss of formaldehyde)

From C/N=C(/CN)CCF
CNC1(CCF)CN1	58 ± 2	239 ± 2
CN/C(=C/N)CCF	2 ± 2	260 ± 2  ([1,3] hydrogen shift)
C=C/C(CN)=N\C.F	45 ± 2	260 ± 2  (loss of hydrogen fluoride)
C/N=C1\CCNC1.F	3 ± 2	272 ± 2  (loss of hydrogen fluoride)
C=NC(=C)CCF.N	59 ± 2	342 ± 2  (loss of ammonia)
C=NC(=C)CN.CF	109 ± 2	355 ± 2  (loss of fluoromethane)

From BC(=O)OC1[C@@H](C)[C@@H]1C
BOC1[C@@H](C)[C@@H]1C.[C-]#[O+]	-98 ± 3	35 ± 3  (loss of carbon monoxide)
C[C@@H]1C(O[C@@H]2BO2)[C@H]1C	-8 ± 3	238 ± 3
BC(=O)O.CC1=CC1C	170 ± 3	280 ± 3
B=C(O)OC1[C@@H](C)[C@@H]1C	207 ± 3	353 ± 9  ([1,3] hydrogen shift)

From NC1=CC(N)CC(=O)O1
N=C=CC(N)CC(=O)O	59 ± 3	250 ± 3